CCC#N with 4 partners: lowest computed barriers found (gas phase, no zero-point energy; relative to separate molecules; from a machine-learned potential, ±3 kJ/mol)

nitrone: CCC1=NCN(C)O1, barrier 61 kJ/mol, ΔE -96 kJ/mol
methylenetrimethylphosphorane: CCC1=NP(C)(C)(C)C1, barrier 64 kJ/mol, ΔE -28 kJ/mol
isoprene: CCC1=NCC=C(C)C1, barrier 132 kJ/mol, ΔE -92 kJ/mol
methyl vinyl ether: CC=C=NC(C)OC, barrier 172 kJ/mol, ΔE +24 kJ/mol